Computed reactions, easiest found (electronic energies, gas phase; from a machine-learned potential, ±0.8 kcal/mol)

reactant: C/C=C(S)/C(Cl)=C(/CC)CBr
product: CC[C@@]1(CBr)C(Cl)=C(S)[C@@H]1C
barrier: 37.6 kcal/mol
reaction energy: +3.7 kcal/mol

reactant: C/C=C(S)/C(Cl)=C(/CC)CBr
product: CC/C(S)=C(Cl)\C(=C\Br)CC
barrier: 40.1 kcal/mol
reaction energy: +1.7 kcal/mol

reactant: C/C=C(S)/C(Cl)=C(/CC)CBr
product: CCC(=C/Br)/C(Cl)=C(/S)CC
barrier: 42.3 kcal/mol
reaction energy: +2.0 kcal/mol

reactant: C/C=C(S)/C(Cl)=C(/CC)CBr
product: CCC(=S)/C(Cl)=C(/CC)CBr
barrier: 53.2 kcal/mol
reaction energy: +0.3 kcal/mol

reactant: C/C=C(S)/C(Cl)=C(/CC)CBr
product: CC[C@@H]1C(Cl)=C(S)[C@H](C)[C@@H]1Br
barrier: 80.5 kcal/mol
reaction energy: -16.3 kcal/mol